Computed reactions, easiest found (gas phase, no zero-point energy; reactants and products apart; closed-shell steps only)

C/C(=C\CCS)OCS

| product | barrier (kcal/mol) | reaction energy (kcal/mol) |
|---|---|---|
| C=S.CC(=O)CCCS | 33.7 ± 0.6 | 4.1 ± 0.6 |
| C/C(O)=C\CCS.C=S | 43.1 ± 0.6 | 16.1 ± 0.6 |
| C[C@H](OCS)[C@@H]1CCS1 | 60.5 ± 2.1 | 0.8 ± 0.6 |
| C=C/C=C(\C)OCS.S | 79.1 ± 0.6 | 16.1 ± 0.6 |
| CC#CCCS.OCS | 80.0 ± 0.6 | 26.6 ± 0.6 |
| C/C=C(\C)OCS.C=S | 82.4 ± 0.6 | 29.8 ± 0.6 |

N=C=C1COC1.N[C@H]1C[C@@H]1Br

| product | barrier (kcal/mol) | reaction energy (kcal/mol) |
|---|---|---|
| [NH-]C([NH2+][C@H]1C[C@@H]1Br)=C1COC1 | 20.2 ± 0.8 | 13.9 ± 0.8 |

CCCCC(C)P(C)CN

| product | barrier (kcal/mol) | reaction energy (kcal/mol) |
|---|---|---|
| C=P(C)(N)C(C)CCCC | 76.5 ± 0.7 | 7.2 ± 0.7 |
| C=C.CCC(C)P(C)CN | 97.4 ± 2.1 | 26.6 ± 0.7 |

CC1CN=CCN1

| product | barrier (kcal/mol) | reaction energy (kcal/mol) |
|---|---|---|
| C=CN=C.CC=N | 60.2 ± 0.6 | 33.5 ± 0.5 |
| CC1C=N[CH-]C[NH2+]1 | 68.5 ± 0.5 | 55.1 ± 0.5 |
| C=NCC/N=C/C | 74.2 ± 0.5 | 14.8 ± 0.5 |
| C=CC/N=C\CN | 76.8 ± 0.5 | 21.0 ± 0.5 |
| C=N[C@H]1CN[C@H]1C | 77.8 ± 2.1 | 25.4 ± 0.5 |
| C=NCC/N=C\C | 78.6 ± 0.6 | 17.6 ± 0.5 |
| C.[C]1CN=CCN1 | 84.3 ± 0.5 | 49.6 ± 0.5 |
| [C-]#[N+]CC(C)NC | 87.8 ± 0.6 | 17.3 ± 0.5 |
| C1N[C@H]2CN[C@@H]1C2 | 102.4 ± 0.5 | 0.4 ± 0.5 |

C=C=C(CS)C(C)C=O

| product | barrier (kcal/mol) | reaction energy (kcal/mol) |
|---|---|---|
| C=C=C1CS[C@H](O)[C@H]1C | 41.4 ± 0.6 | -9.0 ± 0.6 |
| C=S.CC#CC(C)C=O | 42.5 ± 0.6 | 26.3 ± 0.6 |
| C=CC=O.CC#CCS | 54.2 ± 0.6 | 23.5 ± 0.6 |
| C=C=C(CS)/C(C)=C\O | 71.5 ± 0.7 | 4.5 ± 0.6 |
| C=C=CC(C)C=O.C=S | 84.2 ± 0.6 | 29.2 ± 0.6 |

CC1(S)B2C=C21

| product | barrier (kcal/mol) | reaction energy (kcal/mol) |
|---|---|---|
| CC(=[SH+])[B-]1=C=C1 | 16.7 ± 0.4 | 8.6 ± 0.4 |
| C#C/C(C)=B/S | 27.8 ± 0.4 | -23.5 ± 0.4 |
| CC(=S)C1=CB1 | 36.9 ± 0.4 | -30.9 ± 0.4 |

CC(O)/C=C/S.CC1[OH+][BH-]1C=S

| product | barrier (kcal/mol) | reaction energy (kcal/mol) |
|---|---|---|
| CC1[OH+][BH-]1C(S)C(C=S)C(C)O | 8.7 ± 0.9 | -22.3 ± 0.8 |
| CC1[OH+][BH-]1CSC(C=S)C(C)O | 12.8 ± 0.9 | -23.7 ± 0.9 |
| C/C(O)=C\C(S)C(S)[BH-]1[OH+]C1C | 18.8 ± 0.8 | -25.7 ± 0.8 |
| CC(/C=C/S)OC(S)[BH-]1[OH+]C1C | 21.8 ± 0.8 | -16.7 ± 0.8 |

C=C(C)/C=C\O.SC1NCS1

| product | barrier (kcal/mol) | reaction energy (kcal/mol) |
|---|---|---|
| C/C(=C/CO)CSC1NCS1 | 37.0 ± 0.8 | -16.2 ± 0.8 |